Calculated reactions, lowest barriers found (gas phase, electronic energies; reactants and products apart; closed-shell steps only)

reaction, barrier, reaction energy (kJ/mol)
C=C=C(S)OC.N=CC(=O)O>>C=C(C(=S)OC)C(N)C(=O)O,39 ± 3,-221 ± 3
C=C=C(S)OC.N=CC(=O)O>>C#CC(S)(OC)C(O)(O)C=N,192 ± 4,4 ± 3
O=C(CO)C1=CCCC1=O>>C=O.O=C=C1CCCC1=O,256 ± 2,106 ± 2
O=C(CO)C1=CCCC1=O>>O=C/C(O)=C1\CCCC1=O,258 ± 2,-17 ± 2
O=C(CO)C1=CCCC1=O>>O=C1CC[C@H]2OCC(=O)[C@H]12,280 ± 2,56 ± 2
O=C(CO)C1=CCCC1=O>>O=C(CO)C1=CCC=C1O,315 ± 2,28 ± 2
O=C(CO)C1=CCCC1=O>>C=O.O=CC1=CCCC1=O,449 ± 2,107 ± 2